Computed activation energies (gas phase, no zero-point energy; relative to separate molecules; machine-learned potential, ±0.7 kcal/mol)

reaction, barrier (kcal/mol)
O=C/C=N\O.OB1NC1F>>O=C/C=N\OB(O)NCF,27
O=C/C=N\O.OB1NC1F>>O/C=C\N(O)N1B(O)C1F,51